Reactions found by calculation (electronic energies, gas phase; products apart; closed-shell steps only; from a machine-learned potential)

O=[C:2]([CH2:1]O)[NH:3]Cc1ccncc1 → O=[C:2]=[N:3]Cc1ccncc1.O[CH3:1] (loss of methanol): broken C1–C2, N3–H4; formed C1–H4; barrier 88.8 ± 0.8 kcal/mol; ΔE = 22.9 ± 0.8 kcal/mol

OCC(=[O:1])[NH:2]C[c:3]1ccnc[cH:4]1 → OCC1=[N:2]C[C@@H:3]2C=CN=C[C@H:4]2[O:1]1 (rearrangement): broken N2–H5; formed O1–C4, C3–H5; barrier 97.4 ± 0.8 kcal/mol; ΔE = 36.1 ± 0.8 kcal/mol

O=C(CO)[NH:1][CH2:2][c:3]1ccncc1 → O=C(CO)[N:1]=[CH2:2].c1c[cH:3]ccn1 (fragmentation): broken N1–H4, C2–C3; formed C3–H4; barrier 103.9 ± 0.9 kcal/mol; ΔE = 34.3 ± 0.8 kcal/mol

---

CC1=C(P)[NH:1][C:2](C=O)([OH:3])N1 → C/C(N[C:2](C=O)=[O:3])=C(\P)[NH2:1] (rearrangement): broken N1–C2, O3–H4; formed N1–H4; barrier 34.0 ± 0.7 kcal/mol; ΔE = -4.8 ± 0.7 kcal/mol

CC1=C(P)[NH:1][C:2](O)([CH:3]=[O:4])N1 → CC1=C(P)[NH:1][C@H:3]2[C@@:2](O)(N1)[O:4]2 (rearrangement): broken N1–C2; formed N1–C3, C2–O4; barrier 43.6 ± 0.7 kcal/mol; ΔE = 12.5 ± 0.7 kcal/mol

CC1=[C:1](P)NC(O)([CH:2]=[O:3])[NH:4]1 → CC1=[N:4][C@@]2(O)N[C@:1]1(P)[C@H:2]2[OH:3] (rearrangement): broken N4–H5; formed C1–C2, O3–H5; barrier 58.3 ± 0.7 kcal/mol; ΔE = 26.6 ± 0.7 kcal/mol

C[C:1]1=C(P)[NH:2]C(O)([CH:3]=[O:4])N1 → C[C@@:1]12N[C@@](O)([N:2]=C1P)[C@H:3]2[OH:4] (rearrangement): broken N2–H5; formed C1–C3, O4–H5; barrier 59.1 ± 0.7 kcal/mol; ΔE = 26.6 ± 0.7 kcal/mol

C[C:1]1=C(P)[NH:2][C:3](O)(C=[O:4])N1 → C[C:1]1(C(P)=[NH:2])N[C:3](O)=C[O:4]1 ([3,3] sigmatropic shift): broken N2–C3; formed C1–O4; barrier 60.2 ± 0.7 kcal/mol; ΔE = 21.6 ± 0.7 kcal/mol

CC1=C(P)[NH:1][C:2](O)([CH:3]=O)N1 → Cc1[nH][c:2](O)[n:1]c1P.O=[CH2:3] (loss of formaldehyde): broken N1–H4, C2–C3; formed C3–H4; barrier 65.7 ± 0.7 kcal/mol; ΔE = 2.4 ± 0.7 kcal/mol

---

F[CH:2]([CH3:1])[O:3]C#[N:4] → C(=[O:3])=[NH:4].F[CH:2]=[CH2:1] (loss of isocyanic acid): broken C1–H5, C2–O3; formed N4–H5; barrier 38.9 ± 0.4 kcal/mol; ΔE = -0.5 ± 0.4 kcal/mol

C[CH:1](F)[O:2]C#[N:3] → C[CH:1](F)[N:3]=C=[O:2] ([1,3] shift of a group): broken C1–O2; formed C1–N3; barrier 57.7 ± 0.4 kcal/mol; ΔE = -23.9 ± 0.4 kcal/mol

N#C[O:3][CH:2](F)[CH3:1] → F[CH:2]=[CH2:1].N#C[OH:3] (fragmentation): broken C1–H4, C2–O3; formed O3–H4; barrier 59.2 ± 0.4 kcal/mol; ΔE = 24.2 ± 0.4 kcal/mol

N#CO[CH:2]([CH3:1])[F:3] → N#CO[CH:2]=[CH2:1].[FH:3] (loss of hydrogen fluoride): broken C1–H4, C2–F3; formed F3–H4; barrier 68.3 ± 0.4 kcal/mol; ΔE = 20.7 ± 0.4 kcal/mol

---

CS[CH2:1][C:2](=O)[NH:3]Cc1ccc(C)cc1 → CS[CH3:1].Cc1ccc(C[N:3]=[C:2]=O)cc1 (fragmentation): broken C1–C2, N3–H4; formed C1–H4; barrier 87.6 ± 1.0 kcal/mol; ΔE = 21.3 ± 1.0 kcal/mol

---

CC1=C[CH2:1][O:2][P:3](O)[CH:4]1C → C/C(C=[CH2:1])=[CH:4]\C.O[P:3]=[O:2] (retro-[4+2] cycloaddition): broken C1–O2, P3–C4; barrier 26.0 ± 0.6 kcal/mol; ΔE = 11.5 ± 0.6 kcal/mol

CC1=CC[O:1][P:2]([OH:3])C1C → C/C(=C/C[OH:1])C(C)[P:2]=[O:3] (rearrangement): broken O1–P2, O3–H4; formed O1–H4; barrier 41.5 ± 0.6 kcal/mol; ΔE = 30.2 ± 0.6 kcal/mol

CC1P([OH:3])OC[CH:2]=[C:1]1C → C[C@H]1P2OC[C@@H:2]([C@H:1]1C)[O:3]2 (rearrangement): broken O3–H4; formed C1–H4, C2–O3; barrier 65.4 ± 0.6 kcal/mol; ΔE = -1.1 ± 0.6 kcal/mol

CC1=CCO[P:1]([OH:2])[CH:3]1C → C/C(=C/CO[P:1]=[O:2])[CH2:3]C (rearrangement): broken P1–C3, O2–H4; formed C3–H4; barrier 66.8 ± 0.6 kcal/mol; ΔE = 0.1 ± 0.6 kcal/mol

CC1=C[CH2:1][O:2][P:3](O)C1C → C/C(=C/[CH:1]=[O:2])C(C)[PH:3]O (rearrangement): broken C1–H4, O2–P3; formed P3–H4; barrier 85.5 ± 0.6 kcal/mol; ΔE = 26.6 ± 0.6 kcal/mol

---

O=C(Cc1ccncc1)[NH:1][CH2:2][Cl:3] → O=C(Cc1ccncc1)[N:1]=[CH2:2].[ClH:3] (loss of hydrogen chloride): broken N1–H4, C2–Cl3; formed Cl3–H4; barrier 38.6 ± 0.9 kcal/mol; ΔE = 27.6 ± 0.8 kcal/mol

O=[C:2]([CH2:1]c1ccnc[cH:4]1)[NH:3]CCl → C1=CC(=[CH2:1])[CH2:4]C=N1.O=[C:2]=[N:3]CCl (fragmentation): broken C1–C2, N3–H5; formed C4–H5; barrier 73.3 ± 0.8 kcal/mol; ΔE = 51.7 ± 0.8 kcal/mol

O=C(Cc1ccn[cH:2][cH:3]1)[NH:1]CCl → O=C1CC2=CC=N[CH2:2][CH:3]2[N:1]1CCl (rearrangement): broken N1–H4; formed N1–C3, C2–H4; barrier 95.5 ± 0.9 kcal/mol; ΔE = 17.3 ± 0.8 kcal/mol